Calculated barriers (gas phase, electronic energies; relative to separate molecules; closed-shell steps only)

Start: CC1=CNC=CN1
1. C[C@H]1N=C[C@@H]2N[C@H]12; activation energy 73 ± 1 kcal/mol
2. C[C-]1C=NCC=[NH+]1; activation energy 74 ± 2 kcal/mol
3. C=C1NC[C@H]2N[C@@H]12; activation energy 93 ± 1 kcal/mol
Start: C/C(=C/N)CN.SC1=CCP1
1. C[C@H](CN)[C@@H](N)[C@H]1CPC1=S; activation energy 13 ± 1 kcal/mol
2. C/C(=C/N)CN.S=C1CCP1; activation energy 40 ± 1 kcal/mol
3. C/C(=C/N[C@H]1CP[C@@H]1S)CN; activation energy 43 ± 1 kcal/mol
Start: CC(=C=N)C(C)C
1. C=CC.CC#CN; activation energy 63 ± 1 kcal/mol
2. CC(C)=C(C)C#N.[H][H]; activation energy 65 ± 1 kcal/mol
3. CC(C)C1(C)C=N1; activation energy 66 ± 1 kcal/mol
4. CC(C)C(C)C#N; activation energy 66 ± 1 kcal/mol
5. CC(C)=C(C)C=N; activation energy 67 ± 1 kcal/mol
6. C=C(C#N)C(C)C.[H][H]; activation energy 68 ± 1 kcal/mol
7. C=C(C=N)C(C)C; activation energy 70 ± 1 kcal/mol
8. C.C/C=C(/C)C#N; activation energy 81 ± 1 kcal/mol